Isomers, calculated energies in kJ/mol (gas phase, no zero-point energy; best shapes found; machine-learned potential, ±3 kJ/mol)

C=C(SC)C(C)OC(C)=O  0
CSC(CCC=O)C(C)=O  4
CS[C@@H]1CC[C@H]1OC(C)=O  9